Loss of chloromethane: 5 computed examples (gas phase, electronic energies; products apart, ions in contact; closed-shell steps only; ±2 kJ/mol)

(barrier, reaction energy; kJ/mol)
CC([O-])(O)CCl | CC(=O)[O-].CCl | 122 | -74
CC(S)=C=CCCl | C#CC(C)=S.CCl | 344 | +95
CCCC(N)(CCl)SC | CC/C=C(/N)SC.CCl | 374 | +88
CCCC(N)(CCl)SC | CCCC(=N)SC.CCl | 340 | +54
CCC(C)(N)CCl | CCC(C)=N.CCl | 411 | +73